Calculated reactions and barriers (electronic energies, gas phase; products apart; closed-shell steps only; from a machine-learned potential, ±3 kJ/mol)

CC[C@@H](C)[C@@H](C)[C@H:1](C)[CH:2](Br)[Br:3]>>CC[C@@H](C)[C@@H](C)/[C:1](C)=[CH:2]/Br.[BrH:3]
broken C1–H4, C2–Br3; formed Br3–H4
activation energy 235 kJ/mol, energy change 71 kJ/mol